Calculated start, saddle point and product (gas phase, electronic energies; machine-learned potential, ±0.8 kcal/mol)

C/C=C/C(N)=C=NOCCC → C/C=C/C(=N)/C=N/OCCC ([1,3] hydrogen shift)

Reactant (Å):
C 1.69 3.04 -2.20
C 0.90 1.82 -1.87
C -0.18 1.42 -2.56
C -1.00 0.26 -2.21
N -1.68 -0.36 -3.28
C -1.13 -0.13 -0.96
N -1.50 -0.31 0.21
O -0.62 -1.16 0.95
C -1.14 -1.28 2.27
C -0.18 -2.16 3.05
C 1.21 -1.54 3.19
H 1.65 3.75 -1.37
H 2.74 2.80 -2.35
H 1.31 3.53 -3.09
H 1.22 1.22 -1.02
H -0.51 1.98 -3.43
H -1.06 -0.59 -4.04
H -2.19 -1.18 -3.00
H -2.14 -1.72 2.23
H -1.21 -0.29 2.72
H -0.12 -3.13 2.56
H -0.62 -2.33 4.03
H 1.86 -2.18 3.77
H 1.15 -0.57 3.68
H 1.66 -1.40 2.21

Transition state (Å), 67.6 kcal/mol above it:
C 1.42 3.44 -1.84
C 0.76 2.12 -1.68
C -0.13 1.61 -2.55
C -0.71 0.31 -2.38
N -1.63 -0.24 -3.24
C -0.62 -0.61 -1.34
N -0.72 -0.43 -0.07
O -0.60 -1.63 0.63
C -1.14 -1.49 1.94
C -0.27 -2.29 2.89
C 1.10 -1.66 3.09
H 1.26 4.06 -0.96
H 2.50 3.32 -1.94
H 1.05 3.97 -2.71
H 1.04 1.51 -0.82
H -0.42 2.17 -3.44
H -1.24 -1.02 -3.76
H -1.57 -1.22 -2.22
H -2.17 -1.86 1.93
H -1.15 -0.43 2.20
H -0.18 -3.30 2.51
H -0.80 -2.36 3.85
H 1.72 -2.26 3.74
H 1.01 -0.67 3.53
H 1.61 -1.55 2.13

Product (Å), at -20.9 kcal/mol:
C -0.71 3.95 -1.18
C -0.56 2.47 -1.25
C -0.79 1.77 -2.36
C -0.64 0.32 -2.56
N -0.82 -0.12 -3.76
C -0.31 -0.64 -1.48
N -0.29 -0.33 -0.24
O 0.02 -1.45 0.52
C 0.01 -1.08 1.90
C 0.41 -2.31 2.69
C 1.84 -2.75 2.41
H -1.43 4.24 -0.41
H 0.24 4.42 -0.92
H -1.04 4.36 -2.13
H -0.25 1.96 -0.34
H -1.09 2.27 -3.27
H -0.68 -1.13 -3.79
H -0.11 -1.67 -1.79
H -0.99 -0.75 2.17
H 0.71 -0.26 2.06
H -0.29 -3.12 2.45
H 0.29 -2.08 3.75
H 2.10 -3.63 2.99
H 2.54 -1.96 2.67
H 1.97 -2.98 1.35

Bond lengths, start to saddle to product (Å; atoms in order): N5-H18 1.01, 1.42, 2.60; C6-H18 2.53, 1.43, 1.09


C1C2SP12 → C=CP=S

Reactant (Å):
C 0.16 -0.77 0.24
C -0.38 0.47 -0.36
S 1.06 1.41 -0.85
P 0.54 0.84 1.14
H -0.55 -1.42 0.75
H 0.98 -1.26 -0.27
H -1.39 0.74 -0.62

Transition state (Å), 30.8 kcal/mol above it:
C -0.03 -0.97 -0.05
C -0.36 0.37 0.11
S 1.18 1.52 -0.84
P 0.77 1.34 1.14
H -0.78 -1.68 -0.37
H 0.96 -1.32 0.19
H -1.34 0.75 -0.15

Product (Å), at -9.9 kcal/mol:
C -0.40 -1.03 0.48
C -0.14 0.08 -0.22
S 1.40 2.52 -0.99
P 1.35 1.01 0.20
H -1.27 -1.64 0.29
H 0.27 -1.36 1.27
H -0.79 0.43 -1.01

Changing bonds at start, saddle and product (Å; atoms numbered as listed): C1-P4 1.88, 2.72, 2.70; C2-S3 1.79, 2.14, 2.99